Lowest calculated barriers found (electronic energies, gas phase; products apart; closed-shell steps only)

{"reactant": "C=C(C)C#CC(=O)CC", "reactions_kj_mol": [{"product": "C=C.C=C(C)C=C=C=O", "barrier": 225, "reaction_energy": 131, "error": 2, "type": "loss of ethylene"}, {"product": "C=C1CC1=C=C(O)CC", "barrier": 340, "reaction_energy": 169, "error": 2}, {"product": "C=C.C=C(C)C#CC=O", "barrier": 380, "reaction_energy": 141, "error": 2, "type": "loss of ethylene"}]}

{"reactant": "CN(C)[C@@H]1C[C@H]1CN", "reactions_kj_mol": [{"product": "C[NH+](C)C1C[C-]1CN", "barrier": 292, "reaction_energy": 269, "error": 2, "type": "[1,3] hydrogen shift"}, {"product": "CN(C)/C=C/CCN", "barrier": 298, "reaction_energy": -38, "error": 9}, {"product": "C/C(=C/N(C)C)CN", "barrier": 315, "reaction_energy": -26, "error": 9}, {"product": "CN(C)C1C[C-]1C[NH3+]", "barrier": 319, "reaction_energy": 306, "error": 2, "type": "[1,3] hydrogen shift"}, {"product": "C=N.CN(C)C1CC1", "barrier": 452, "reaction_energy": 98, "error": 3}]}